Easiest calculated reactions found for C=O, by partner (gas phase, no zero-point energy; relative to separate molecules; from a machine-learned potential)

phosphoric acid: O=P(O)(O)OCO, barrier 3.0 ± 0.5 kcal/mol, ΔE -16.7 ± 0.5 kcal/mol
nitrone: CN1COCO1, barrier 5.4 ± 0.4 kcal/mol, ΔE -21.9 ± 0.5 kcal/mol
isoprene: CC1=CCCOC1, barrier 25.0 ± 0.3 kcal/mol, ΔE -29.0 ± 0.3 kcal/mol
hydroxylamine: OCNO, barrier 26.9 ± 0.3 kcal/mol, ΔE -21.3 ± 0.3 kcal/mol
silane: CO[SiH3], barrier 34.0 ± 0.2 kcal/mol, ΔE -45.9 ± 0.2 kcal/mol
hydrogen fluoride: OCF, barrier 35.1 ± 0.2 kcal/mol, ΔE -11.0 ± 0.2 kcal/mol